Isomers, calculated energies in kJ/mol (gas phase, electronic energies; best shapes found; machine-learned potential, ±3 kJ/mol)

isomer,energy
N#CC1(C=O)CPCCN1O,0
N#C[C@]12CPCCN1O[C@@H]2O,41
N=C1P2CCN(O)C1(C=O)C2,53
N=C=C(C=O)CPCCN=O,145
C=PCCN(O)C(=C=N)C=O,179